Calculated reactions, lowest barriers found (gas phase, electronic energies; relative to the pair in contact; from a machine-learned potential, ±0.6 kcal/mol)

product, barrier, reaction energy (kcal/mol)

Start: CC(=O)OC1=[C-]C1.F
CC(=O)O/[C-]=C/CF	30.1	-14.1